Isomers, calculated energies in kcal/mol (electronic energies, gas phase; best shapes found; from a machine-learned potential, ±0.5 kcal/mol)

N=CCC(=N)SO < CC1NN=C1SO < C=CNN[C]SO < OS[C@@]12C[C@@H]1NN2 < [NH-]/[NH+]=C\C[C]SO < OS[C@@]12[CH-][C@@H]1[NH2+]N2
0.0, 36.7, 51.2, 56.5, 68.5, 116.5

CC1=[S+]CC(C)O1 < C/C=C\[S+]=C(\C)O < C=CC/[S+]=C(\C)O < C=CC[SH+]C(C)=O < C=C1OC(C)C[SH+]1
0.0, 16.6, 21.2, 33.9, 34.8